Computed activation energies (electronic energies, gas phase)

reaction, barrier (kJ/mol)
C=N[C@H]1[C@H](C)C[C@@H]1C >> C=CCC(C)/C=N/C  221 ± 2
C=N[C@H]1[C@H](C)C[C@@H]1C >> C=CC(N=C)C(C)C  296 ± 9